Isomers by computed energy, kcal/mol (electronic energies, gas phase; best shapes found)

C[C@@H]1CNC[C@](C)(O)C1 < C[C@@H]1CO[C@@](C)(CN)C1 < C/C(=C\N)CC(C)CO < C=C(CN)CC(C)CO
0.0, 5.8 ± 0.6, 13.7 ± 0.6, 19.9 ± 0.6

CN[C@@]12CO[C@@H](C1)S[C@H]2SC < CNC1=C(SC)SC(C)OC1 < C/N=C1\CO[C@@H](C)S[C@H]1SC < CN/C(=C/SC)COC(C)=S < C=CSC(SC)/C(CO)=N/C
0.0, 4.6 ± 0.8, 9.1 ± 0.8, 12.5 ± 0.8, 21.0 ± 0.8

F[C@@H]1C[C@@H]2C=CC[C@@H]2N1 < NC(F)CC1=CC=CC1 < NC(F)CC1C=CC=C1 < N[C@@H](F)[C@H]1[C@@H]2C=CC[C@@H]21
0.0, 6.4 ± 0.6, 8.7 ± 0.6, 17.6 ± 0.6

CC1P/C(=N\S)C=C1N < CC1PC(/C=N\S)=C1N < CC(P)/C(N)=C\C#[N+][S-] < CC(P)C(=N)C=C=NS < C[C@@H]1P[C@]1(N)C=C=NS < CC(P)C(N)=C=C=NS < CC(P)C(=N)C#CNS
0.0, 18.6 ± 0.6, 22.0 ± 0.6, 34.4 ± 0.6, 42.4 ± 0.6, 45.5 ± 0.6, 51.6 ± 0.6

NC1OCC(=S)N1Br < NCN(Br)C(=S)C=O < S=C(Br)N1CNOC1 < BrSC1=NCNOC1 < S=C1CONCN1Br < SC1=CONCN1Br
0.0, 8.5 ± 0.6, 23.7 ± 0.6, 27.6 ± 0.6, 41.9 ± 0.6, 50.0 ± 0.6

C[C@@H](CC=O)[C@H]1CS[C@@H]1C=O < CC(CC=O)C1=C(CO)SC1 < C=C(C(=S)CO)C(C)CC=O < C[C@@H]1C=CO[C@]2(CO)SC[C@@H]12 < C[C@@H]1CCO[C@]2(CO)SC=C12 < CC(/C=C/O)C1=C(CO)SC1 < CC(CC=O)C(=C=CO)CS
0.0, 6.4 ± 0.8, 7.0 ± 0.8, 9.2 ± 0.8, 9.6 ± 0.8, 18.5 ± 0.8, 21.7 ± 0.8

CC[BH-](C)O/C(C)=[NH+]\C < CNC(C)(OC)B(C)C < CCBC(C)(NC)OC < CC[BH2-]C/C(=[NH+]/C)OC
0.0, 25.9 ± 0.6, 39.1 ± 0.6, 46.0 ± 0.6

C=C1CCSC(N)=C1C < C/C(C=N)=C1\CCSC1 < C=C1CCSC1(C)C=N < C=C1CCS[C@@H]2N[C@]12C < C[C@]12CCS[C@@H]3N1[C@@]32C < C=CC(=C)[C@@]1(C)N[C@H]1S < C=C(CCS)C1(C)C=N1
0.0, 4.7 ± 0.6, 6.9 ± 0.6, 20.1 ± 0.6, 29.6 ± 0.6, 37.6 ± 0.6, 47.3 ± 0.6

CCC1CCCC(=C=O)[SiH2]1 < CCC1([SiH3])CCCC1=C=O < CC[C@@]12CCC[C@]1(C=O)[SiH2]2 < C/C=C(\[SiH3])CCCC=C=O < CC[C@@]1([SiH2-])CCC[C@H]1C#[O+] < CCC(=[SiH2])CCCC#CO
0.0, 19.0 ± 0.7, 20.5 ± 0.7, 33.6 ± 0.7, 66.3 ± 2.1, 82.8 ± 0.7

CC(=O)/N=C/C(C)N < C[C@@H](N)[C@@H]1CC(O)=N1 < C[C@@H](N)[C@H]1CC(O)=N1 < C=C(O)/N=C/C(C)N ≈ C=C(O)N/C=C(\C)N < C/C(O)=N\[C@@H]1C[C@H]1N
0.0, 11.6 ± 0.6, 12.0 ± 0.6, 15.2 ± 0.6, 15.2 ± 0.6, 15.6 ± 0.6